Calculated barriers (gas phase, electronic energies; relative to separate molecules; closed-shell steps only)

**C[C@@H]1C[C@@H](O)SCO1**

| product | barrier (kcal/mol) | kind |
|---|---|---|
| CC(CC=O)OCS | 50.5 ± 0.6 |  |
| COC(C)CC(O)=S | 70.5 ± 0.6 |  |
| CC(C)OCSC=O | 91.6 ± 0.6 |  |

**CCC1(CN)CC(=O)P1C**

| product | barrier (kcal/mol) | kind |
|---|---|---|
| CCC1(PC)CNC(=O)C1 | 36.3 ± 0.7 |  |
| CCC1(C)CNC(=O)P1C | 59.4 ± 0.7 |  |
| C=PC(CC)(CN)CC=O | 67.6 ± 0.7 |  |
| C=N.CCC1CC(=O)P1C | 103.7 ± 0.7 |  |

**C=C=C(P)Cl.COC(Cl)C#N**

| product | barrier (kcal/mol) | kind |
|---|---|---|
| C=C(/N=C/C(Cl)OC)C(=P)Cl | 29.8 ± 0.8 | addition |
| C#C[C@@](P)(Cl)C(=N)[C@@H](Cl)OC | 37.2 ± 0.8 | addition |
| C=C(N=C=C(Cl)OC)C(P)Cl | 43.5 ± 0.8 | addition |

**C#CCSN.[OH+]=C1[BH-]2CC21P**

| product | barrier (kcal/mol) | kind |
|---|---|---|
| NSCC1=CC(O)=C(P)CB1 | 8.9 ± 0.8 |  |
| C=C(CSN)/[O+]=C1\[BH-]2CC21P | 48.5 ± 0.8 | addition |

**CC[C@@H]1CNC[C@@H]1N**

| product | barrier (kcal/mol) | kind |
|---|---|---|
| CCC1C=CNC1.N | 73.5 ± 0.6 | loss of ammonia |
| CC[C-]1C[NH2+]CC1N | 76.2 ± 0.6 | hydrogen shift |
| CCCCNCC=N | 96.2 ± 0.6 |  |
| CCC(C=N)CNC | 100.5 ± 0.6 |  |

**N=C(O)N1COC1=O**

| product | barrier (kcal/mol) | kind |
|---|---|---|
| NC(=O)N1COC1=O | 33.8 ± 0.6 | [1,3] hydrogen shift |
| C=NC(=N)O.O=C=O | 42.5 ± 0.6 | retro-[2+2] cycloaddition |
| C=O.N=C(O)N=C=O | 46.5 ± 0.6 | retro-[2+2] cycloaddition |
| N=C=O.O=C1NCO1 | 54.4 ± 0.6 | loss of isocyanic acid |
| N#CN1COC1=O.O | 74.3 ± 0.6 | loss of water |

**CC(=O)OC1C=CCNC1=O**

| product | barrier (kcal/mol) | kind |
|---|---|---|
| CC(=O)OC1C=CC(=O)NC1 | 41.2 ± 0.8 | [3,3] sigmatropic shift |
| C=C/C=C/OC(C)=O.N=C=O | 65.2 ± 0.8 | retro-[4+2] cycloaddition |
| C[C@@H]1O[C@H]2C=CNC(=O)[C@H]2O1 | 69.6 ± 0.8 |  |
| CC(=O)OC1=C([O-])[NH2+]CC=C1 | 75.7 ± 0.8 | hydrogen shift |
| CC(=O)O/C=C/CCN=C=O | 86.4 ± 0.8 |  |
| CC(=O)OC1C=CCN=C1O | 87.4 ± 0.8 |  |
| CC(=O)OC(C=O)/C=C\C=N | 92.1 ± 0.8 |  |
| CC(=O)OC/C=C\CN=C=O | 102.6 ± 0.8 |  |

**C=C[SiH](CC)CN**

| product | barrier (kcal/mol) | kind |
|---|---|---|
| CC[SiH]1CCNC1 | 52.1 ± 0.5 |  |
| C/C=[SiH]/CC.C=N | 56.5 ± 0.5 |  |
| C=C[Si-](CC)C[NH3+] | 59.3 ± 0.5 | [1,3] hydrogen shift |
| C=C[Si](C)(N)CC | 71.8 ± 0.5 |  |
| CC[Si@@H]1CN[C@@H]1C | 72.3 ± 0.5 |  |
| CC[Si@@H]1CN[C@H]1C | 72.8 ± 0.5 |  |
| C=CC[SiH](N)CC | 74.3 ± 0.7 |  |
| NC[SiH]1CCCC1 | 97.1 ± 0.5 |  |

**COCC1CCC1=O**

| product | barrier (kcal/mol) | kind |
|---|---|---|
| C=C=O.C=CCOC | 53.4 ± 0.3 | retro-[2+2] cycloaddition |
| CO/C=C\CCC=O | 68.5 ± 0.4 |  |
| CO/C=C/CCC=O | 70.2 ± 0.3 |  |
| CCC1COCC1=O | 78.2 ± 0.3 |  |
| COC[C@@H]1C[C@H]1C=O | 78.2 ± 0.3 |  |
| COCC1(C=O)CC1 | 79.2 ± 0.3 |  |
| COCC1=C(O)CC1 | 81.8 ± 0.3 | [1,3] hydrogen shift |
| COCC1CC=C1O | 82.8 ± 0.3 |  |

**C[C@@H]1C=N[C@](O)(Br)CS1**

| product | barrier (kcal/mol) | kind |
|---|---|---|
| Br.CC1C=NC(=O)CS1 | 22.6 ± 0.7 | loss of hydrogen bromide |
| CC(C=N)SCC(=O)Br | 37.4 ± 0.7 |  |
| C/C=C/N=C(\O)Br.C=S | 53.2 ± 0.7 | retro-[4+2] cycloaddition |
| CC1=CNC(O)(Br)CS1 | 67.1 ± 0.7 |  |
| C/C=C/NC(O)(Br)C=S | 71.4 ± 0.6 |  |

**CN(CO)C(N)=S**

| product | barrier (kcal/mol) | kind |
|---|---|---|
| C/N=C(\N)S.C=O | 35.3 ± 0.5 | loss of formaldehyde |
| C[NH+](CO)C(=N)[S-] | 44.5 ± 0.5 | [1,3] hydrogen shift |
| C/N=C(/N)S.C=O | 46.9 ± 0.5 | loss of formaldehyde |
| C=O.CNC(N)=S | 48.9 ± 0.5 | loss of formaldehyde |
| C/N=C(\N)SCO | 64.4 ± 0.5 | [1,3] shift of a group |
| CN1COC1([NH3+])[S-] | 65.2 ± 0.5 |  |
| CN(C=O)C(N)=S.[H][H] | 91.0 ± 0.5 | loss of hydrogen |

**C=C=CC1CS1.S=C1NS1**

| product | barrier (kcal/mol) | kind |
|---|---|---|
| C=C[C@@H](SC1=NS1)[C@H]1CS1 | 21.1 ± 0.7 | addition |